Lowest calculated barriers found (gas phase, electronic energies; reactants and products apart; closed-shell steps only)

**C/C=C/P(C)CC=C=C=O**

| product | reaction energy (kcal/mol) | barrier (kcal/mol) |
|---|---|---|
| C=CC=C=O.C=P/C=C/C | 13.6 ± 0.7 | 34.5 ± 0.7 |
| C=CC=C=O.CC=C=PC | 21.1 ± 0.7 | 47.2 ± 0.7 |
| C=[P+](/C=C/C)CCC#C[O-] | 54.0 ± 2.1 | 61.8 ± 2.1 |
| C/C=C/P(C)/C=C\C#CO | 16.6 ± 0.7 | 78.0 ± 0.7 |
| C.C=C/C=P/CC=C=C=O | 23.5 ± 0.7 | 94.6 ± 0.7 |

**C[C@@]1(O)[C@@H]2C=C[C@@]1(Cl)N2**

| product | reaction energy (kcal/mol) | barrier (kcal/mol) |
|---|---|---|
| CC(=O)C1CC=C(Cl)N1 | -33.4 ± 0.6 | 32.8 ± 0.7 |
| CC(=O)C1(Cl)CC=CN1 | -37.4 ± 0.6 | 33.3 ± 0.7 |
| C[C@@]12O[C@H]3C[C@@H]1N[C@]32Cl | 2.2 ± 0.6 | 71.0 ± 0.6 |

**C1NC12CN2.O=CC1=CCO1**

| product | reaction energy (kcal/mol) | barrier (kcal/mol) |
|---|---|---|
| O=C[C@@]1(N2C[C@@]23CN3)CCO1 | -29.2 ± 0.8 | 43.3 ± 0.9 |
| O/C=C1/OC[C@@H]1[C@H]1N[C@]12CN2 | -28.3 ± 0.8 | 51.9 ± 0.9 |

**CO/C(C)=C1/CC(F)=C1F**

| product | reaction energy (kcal/mol) | barrier (kcal/mol) |
|---|---|---|
| CC(=O)C1(C)CC(F)=C1F | -23.2 ± 0.7 | 60.4 ± 2.1 |
| COC(C)C1=CC(F)=C1F | 41.5 ± 0.7 | 79.1 ± 0.7 |
| C=C=C1CC(F)=C1F.CO | 34.6 ± 0.7 | 81.6 ± 0.7 |
| C[C@@]1(C2=C(F)[C@@H](F)C2)CO1 | -1.4 ± 0.7 | 83.8 ± 0.7 |

**CC(=S)C1(C)CSSN1C**

| product | reaction energy (kcal/mol) | barrier (kcal/mol) |
|---|---|---|
| C=NSSC/C(C)=C(/C)S | 4.6 ± 0.8 | 38.2 ± 2.1 |
| CC(=S)C1(C)CS(=S)N1C | 16.4 ± 0.7 | 48.2 ± 2.1 |
| C=C(S)C1(C)CSSN1C | 6.2 ± 0.7 | 65.8 ± 0.7 |
| C=C(CSSNC)C(C)=S | 5.7 ± 0.7 | 66.5 ± 0.8 |
| CC(=S)C(C)(C=S)N(C)S | 23.4 ± 0.8 | 70.7 ± 2.1 |

**CC/C(=C\N)CC=S**

| product | reaction energy (kcal/mol) | barrier (kcal/mol) |
|---|---|---|
| CC[C@@]1(C=N)C[C@@H]1S | 4.5 ± 0.6 | 33.2 ± 0.6 |
| CC/C(C=[NH2+])=C/C[S-] | 27.1 ± 0.6 | 36.6 ± 0.6 |
| C/C=C1\CCSC1N | -15.0 ± 0.6 | 51.4 ± 0.6 |
| C=CS.CCC#CN | 42.5 ± 0.6 | 66.0 ± 0.6 |